Computed activation energies (gas phase, electronic energies; from a machine-learned potential, ±0.5 kcal/mol)

Start: C=CC/C=C\C=C/CC

| product | barrier (kcal/mol) | kind |
|---|---|---|
| CCC=C=C[C@@H]1C[C@@H]1C | 51 |  |
| C=CCC/C=C\C=C/C | 51 | [1,5] hydrogen shift |
| C=CC[C@@H]1C=C[C@H]1CC | 53 | ring closure (ring of 4) |
| CCC1CC=CC=CC1 | 54 |  |
| C#C.C=CC/C=C\CC | 79 | loss of acetylene |